Lowest calculated barriers found (electronic energies, gas phase; products apart; closed-shell steps only; from a machine-learned potential)

reaction, barrier, reaction energy (kcal/mol)
C/N=C(\C)CCO >> C=C(C)NC.C=O  33.2 ± 0.5  23.7 ± 0.5
C/N=C(\C)CCO >> CN/C(C)=C\CO  66.3 ± 0.5  7.6 ± 0.5
C/N=C(\C)CCO >> C=C/C(C)=N/C.O  71.2 ± 0.5  13.1 ± 0.5
C/N=C(\C)CCO >> C=O.CN=C(C)C  94.7 ± 0.5  21.3 ± 0.5
C=CC/C(=N\C)C(=O)OC >> C=N[C@]1(C(=O)OC)C[C@@H]1C  38.0 ± 0.7  3.4 ± 0.7
C=CC/C(=N\C)C(=O)OC >> C=CC/C(N=C)=C(\O)OC  95.9 ± 0.7  23.9 ± 0.7
C=CC/C(=N\C)C(=O)OC >> C=CC=C=NC.COC=O  96.2 ± 2.1  28.0 ± 0.7
C/N=C(/Cl)CF >> C=NC(=C)Cl.F  75.0 ± 0.5  7.7 ± 0.4
C/N=C(/Cl)CF >> ClC1=NCC1.F  90.5 ± 0.5  9.8 ± 0.4
C/N=C(/CSC)C(F)F >> C=C(NC)C(F)F.C=S  38.9 ± 0.6  24.4 ± 0.6
C/N=C(/CSC)C(F)F >> C=N/C(=C/F)CSC.F  73.9 ± 0.6  16.5 ± 0.6
C/N=C(/CSC)C(F)F >> C=N/C(=C\F)CSC.F  79.0 ± 0.7  19.9 ± 0.6
C#C/C(CC(C)(C)C)=N\C >> C=C=C(CC(C)(C)C)N=C  41.8 ± 0.7  2.8 ± 0.7
C#C/C(CC(C)(C)C)=N\C >> C#C/C(C)=N\C.C=C(C)C  103.0 ± 0.7  21.9 ± 0.7
C/N=C(\C#N)C[Si](C)(C)C >> C=NC(=C=N)C[Si](C)(C)C  57.7 ± 0.7  31.9 ± 0.7
C/N=C(\C#N)C[Si](C)(C)C >> CN/C(C#N)=C\[Si](C)(C)C  60.2 ± 0.7  4.4 ± 0.7
C/N=C(\C#N)C[Si](C)(C)C >> C=[NH+][C-](C#N)C[Si](C)(C)C  69.0 ± 0.7  24.2 ± 0.7
C/N=C(\C#N)C[Si](C)(C)C >> C/N=C1/C[Si](C)(C)N=C1C  96.5 ± 0.7  -6.1 ± 0.7
C/N=C(\CC1CC1)[Si](C)(C)C >> C[Si](C)(C)CC1CC1.[C-]#[N+]C  66.6 ± 0.8  17.3 ± 0.8
C/N=C(\CC1CC1)[Si](C)(C)C >> C=CCC/C(=N\C)[Si](C)(C)C  71.0 ± 2.1  -6.1 ± 0.8
C/N=C(\CC1CC1)[Si](C)(C)C >> C/C=C/C/C(=N\C)[Si](C)(C)C  71.3 ± 2.1  -8.3 ± 0.8
C/N=C(\CC1CC1)[Si](C)(C)C >> C.C[Si](C)(C)N=C=CC1CC1  78.2 ± 2.1  -2.2 ± 0.8
C/N=C(\CC1CC1)[Si](C)(C)C >> C1CC1.C=NC(=C)[Si](C)(C)C  80.0 ± 0.8  20.9 ± 0.8
C/N=C\Cc1cccs1 >> C=N[C@H]1C[C@@]12CC=CS2  53.7 ± 0.7  26.1 ± 0.6
C/N=C\Cc1cccs1 >> CN1[C@H]2C=C[C@]3(C[C@H]13)S2  75.2 ± 0.6  65.5 ± 0.6
C/N=C\Cc1cccs1 >> C/N=C\C=C1\C=CCS1  93.5 ± 0.7  8.6 ± 0.6
C/N=C\Cc1cccs1 >> C1=C[C@H]2CN=CC[C@H]1S2  94.5 ± 0.7  77.0 ± 0.6
C/N=C\Cc1cccs1 >> C/N=C1\CC12C=CCS2  99.0 ± 0.7  37.1 ± 0.6
C/N=C\Cc1cccs1 >> C=C=CC(=S)C/C=N\C  106.1 ± 0.6  43.1 ± 0.6